Computed barriers for different R in [R]C1=CC(=O)C=CC1=O with vinyl alcohol (addition) (gas phase, electronic energies; relative to separate molecules; lowest routes found)

R = trifluoromethoxy: C=CO.O=C1C=CC(=O)C(OC(F)(F)F)=C1 → O=CCC1(OC(F)(F)F)CC(=O)C=CC1=O

barrier, kJ/mol
C=CO.O=C1C=CC(=O)C(CO)=C1 → O=CCC1(CO)CC(=O)C=CC1=O: 117 ± 2
C=CO.CCC1=CC(=O)C=CC1=O → CCC1(CC=O)CC(=O)C=CC1=O: 112 ± 2
C=CO.O=C1C=CC(=O)C(Cl)=C1 → O=CCC1(Cl)CC(=O)C=CC1=O: 115 ± 4
C=CO.O=C1C=CC(=O)C(CCl)=C1 → O=CCC1(CCl)CC(=O)C=CC1=O: 105 ± 4
C=CO.O=C1C=CC(=O)C(OC(F)(F)F)=C1 → O=CCC1(OC(F)(F)F)CC(=O)C=CC1=O: 119 ± 5